Calculated reactions, lowest barriers found (gas phase, no zero-point energy; relative to separate molecules; products apart, ions in contact; closed-shell steps only)

reactant: C=C(C)P(C)Cl.Cc1coc(Br)c1
product: C=C1C=C(Br)OC1C(C)(C)P(C)Cl
barrier: 38.4 ± 0.9 kcal/mol
reaction energy: -11.5 ± 0.9 kcal/mol

reactant: C=C(C)P(C)Cl.Cc1coc(Br)c1
product: C=C(C[C@H]1C(C)=CO[C@@H]1Br)P(C)Cl
barrier: 42.6 ± 0.9 kcal/mol
reaction energy: -10.8 ± 0.9 kcal/mol

reactant: C=C(C)P(C)Cl.Cc1coc(Br)c1
product: C=C(CC1(C)C=C(Br)OC1)P(C)Cl
barrier: 44.3 ± 0.9 kcal/mol
reaction energy: -4.0 ± 0.9 kcal/mol

* * *

reactant: C#COC(=N)Cl.N/C=C1/CCS1
product: C=C=O.N=C(Cl)N/C=C1/CCS1
barrier: 25.3 ± 0.8 kcal/mol
reaction energy: -47.9 ± 0.8 kcal/mol

reactant: C#COC(=N)Cl.N/C=C1/CCS1
product: C#CO[C@](N)(Cl)[C@@]1(C=N)CCS1
barrier: 26.0 ± 0.8 kcal/mol
reaction energy: -23.8 ± 0.8 kcal/mol

reactant: C#COC(=N)Cl.N/C=C1/CCS1
product: N=CC1(/C=C/OC(=N)Cl)CCS1
barrier: 34.6 ± 0.8 kcal/mol
reaction energy: -55.3 ± 0.8 kcal/mol

* * *

reactant: C=C(OC(=C=N[SiH3])CC)SN
product: CC(=O)SN.CC=C=C=N[SiH3]
barrier: 46.6 ± 0.8 kcal/mol
reaction energy: -0.3 ± 0.8 kcal/mol

reactant: C=C(OC(=C=N[SiH3])CC)SN
product: C=C1OC(CC)/C(=N/[SiH3])NS1
barrier: 52.9 ± 0.8 kcal/mol
reaction energy: -32.3 ± 0.8 kcal/mol

reactant: C=C(OC(=C=N[SiH3])CC)SN
product: C#CSN.CCC(=O)/C=N/[SiH3]
barrier: 54.7 ± 0.8 kcal/mol
reaction energy: +13.9 ± 0.8 kcal/mol

reactant: C=C(OC(=C=N[SiH3])CC)SN
product: C=C(SN)/C(=N\[SiH3])C(=O)CC
barrier: 58.8 ± 2.1 kcal/mol
reaction energy: -29.4 ± 0.8 kcal/mol

* * *

reactant: CSC(C)O/N=C/N
product: C=CSC.NCN=O
barrier: 65.7 ± 0.6 kcal/mol
reaction energy: +38.3 ± 0.6 kcal/mol

* * *

reactant: C/C=C(\SC)N(O)CCl
product: CC/C(SC)=[N+](/O)[CH-]Cl
barrier: 55.0 ± 0.7 kcal/mol
reaction energy: +34.5 ± 0.6 kcal/mol

reactant: C/C=C(\SC)N(O)CCl
product: C/C=C(/N=C\Cl)SC.O
barrier: 63.2 ± 2.1 kcal/mol
reaction energy: -23.9 ± 0.6 kcal/mol

reactant: C/C=C(\SC)N(O)CCl
product: C/C=C(/N=C/Cl)SC.O
barrier: 64.8 ± 0.6 kcal/mol
reaction energy: -22.8 ± 0.6 kcal/mol

reactant: C/C=C(\SC)N(O)CCl
product: C.C=CC(=S)N(O)CCl
barrier: 66.1 ± 0.7 kcal/mol
reaction energy: +5.7 ± 0.6 kcal/mol

reactant: C/C=C(\SC)N(O)CCl
product: CC(C)C(=S)N(O)CCl
barrier: 77.5 ± 2.1 kcal/mol
reaction energy: -13.1 ± 0.6 kcal/mol

* * *

reactant: CCOC(S)CC
product: CCC=S.CCO
barrier: 38.9 ± 0.5 kcal/mol
reaction energy: +17.7 ± 0.5 kcal/mol

reactant: CCOC(S)CC
product: C/C=C/OCC.S
barrier: 58.2 ± 0.5 kcal/mol
reaction energy: +20.1 ± 0.5 kcal/mol

reactant: CCOC(S)CC
product: C/C=C/S.CCO
barrier: 71.9 ± 0.5 kcal/mol
reaction energy: +18.7 ± 0.5 kcal/mol

reactant: CCOC(S)CC
product: C=C.CCC(O)S
barrier: 72.1 ± 0.5 kcal/mol
reaction energy: +18.7 ± 0.5 kcal/mol

reactant: CCOC(S)CC
product: CCC=O.CCS
barrier: 77.2 ± 0.5 kcal/mol
reaction energy: +7.2 ± 0.5 kcal/mol

reactant: CCOC(S)CC
product: CC.CCOC=S
barrier: 80.0 ± 0.5 kcal/mol
reaction energy: +10.4 ± 0.5 kcal/mol

* * *

reactant: CC(=O)[B-](Br)(C(C)=[OH+])C(F)=S
product: C=C(O)[B-](Br)(C(C)=O)C(F)=[SH+]
barrier: 29.6 ± 0.8 kcal/mol
reaction energy: +29.2 ± 0.8 kcal/mol

reactant: CC(=O)[B-](Br)(C(C)=[OH+])C(F)=S
product: CC(=O)B(Br)C(F)=S.CC=O
barrier: 53.1 ± 0.8 kcal/mol
reaction energy: +29.8 ± 0.8 kcal/mol

reactant: CC(=O)[B-](Br)(C(C)=[OH+])C(F)=S
product: C=C(O)[B-](Br)(C(C)=[OH+])C(F)=S
barrier: 73.5 ± 0.8 kcal/mol
reaction energy: +16.2 ± 0.8 kcal/mol

* * *

reactant: C=C(S)C(=N)C(C)Cl
product: C=C([S-])C(=[NH2+])C(C)Cl
barrier: 12.1 ± 0.6 kcal/mol
reaction energy: +9.9 ± 0.6 kcal/mol

reactant: C=C(S)C(=N)C(C)Cl
product: CC(Cl)C1=C(S)CN1
barrier: 53.3 ± 0.6 kcal/mol
reaction energy: +17.4 ± 0.6 kcal/mol

reactant: C=C(S)C(=N)C(C)Cl
product: CC(=S)C(=N)C(C)Cl
barrier: 59.0 ± 0.6 kcal/mol
reaction energy: -3.1 ± 0.6 kcal/mol

reactant: C=C(S)C(=N)C(C)Cl
product: C=CC(=N)C(=C)S.Cl
barrier: 59.2 ± 0.6 kcal/mol
reaction energy: +20.8 ± 0.6 kcal/mol

reactant: C=C(S)C(=N)C(C)Cl
product: C[C@H](Cl)C1=N[C@@]1(C)S
barrier: 66.5 ± 2.1 kcal/mol
reaction energy: +22.1 ± 0.6 kcal/mol

reactant: C=C(S)C(=N)C(C)Cl
product: C=C(S)/C(N)=C(/C)Cl
barrier: 67.3 ± 0.6 kcal/mol
reaction energy: +5.8 ± 0.6 kcal/mol

* * *

reactant: F[C@]1(Cl)S[C@H]1S.OCC(O)CS
product: O[C@@H](CS)COS[C@@H](S)[C@@H](F)Cl
barrier: 70.2 ± 2.2 kcal/mol
reaction energy: -8.2 ± 0.8 kcal/mol

* * *

reactant: C/C=C(/F)CCC(N)C(C)C
product: CC=C=CCC(N)C(C)C.F
barrier: 71.8 ± 0.8 kcal/mol
reaction energy: +24.7 ± 0.8 kcal/mol

reactant: C/C=C(/F)CCC(N)C(C)C
product: C/C=C(/F)CCC=N.CCC
barrier: 101.5 ± 0.8 kcal/mol
reaction energy: +19.2 ± 0.8 kcal/mol

* * *

reactant: C=CSC1(C(=C)NC)NO1
product: C=C(NC)C(=N)OCC=S
barrier: 37.9 ± 0.7 kcal/mol
reaction energy: -48.5 ± 0.7 kcal/mol

reactant: C=CSC1(C(=C)NC)NO1
product: C=CS[C@]12ON1[C@]2(C)NC
barrier: 44.2 ± 0.7 kcal/mol
reaction energy: +16.8 ± 0.7 kcal/mol

* * *

reactant: C1=CCSN=1.N=NC1CC1=O
product: C1=CN=[S+]C1.[N-]=NC1CC1=O
barrier: 2.7 ± 2.1 kcal/mol
reaction energy: -47.9 ± 2.2 kcal/mol